Calculated reaction energies (gas phase, no zero-point energy; reactants and products apart; closed-shell steps only; machine-learned potential, ±3 kJ/mol)

reaction, reaction energy (kJ/mol)
C#CCOC(=O)OC.F>>C#CCOC(O)(F)OC  +26
C#CCOC(=O)OC.F>>C#CCO.COC(=O)F  +35
C#CCOC(=O)OC.F>>C=C(F)COC(=O)OC  -120
C#CCOC(=O)OC.F>>COC(=O)OC/C=C/F  -115
O=C=C1CC2CN=C1O2>>O=C=C1CCC=NC1=O  -313
O=C=C1CC2CN=C1O2>>O=C=C1CC2[CH-][NH+]=C1O2  +28
O=C=C1CC2CN=C1O2>>O=CC1=C2N=CC(C1)O2  +16
C=C=C=NCCN>>C=CC#N.C=CN  -99
C=C=C=NCCN>>C=C[C]/N=C\CN  +24
C=C=C=NCCN>>C=C=CN=C.C=N  +74
C=C=C=NCCN>>CC#C/N=C/CN  -40
C=C=C=NCCN>>C=C=C=NC.C=N  +99
CC1(C)CCC(=O)C1(N)ON>>CC1(C)CCC(O)=C1N.N=O  +168
CC1(C)CCC(=O)C1(N)ON>>CC1(C)CC[C@@]2(O)NO[C@@]12N  +32
C=CC(OC=N)c1ccc(Cl)cc1>>C/C=C/c1ccc(Cl)cc1.N=C=O  -54
C=CC(OC=N)c1ccc(Cl)cc1>>C#N.C=CC(O)c1ccc(Cl)cc1  +54
C=CC(OC=N)c1ccc(Cl)cc1>>C=C/C(OC=N)=C1/C=CC(Cl)=CC1  +111
COC(=O)OCC(N)=O.[SiH4]>>COC(=O)OCC(N)O[SiH3]  -97
COC(=O)OCC(N)=O.[SiH4]>>CO[SiH3].NC(=O)COC=O  -73
COC(=O)OCC(N)=O.[SiH4]>>COC=O.NC(=O)CO[SiH3]  -86
COC(=O)OCC(N)=O.[SiH4]>>CC(N)=O.COC(=O)O[SiH3]  -162